Calculated reactions (gas phase, electronic energies; closed-shell steps only; from a machine-learned potential)

Reactant: BC(NCl)C(C)(C)OO
Product: B/C(=[NH+]\Cl)C(C)(C)O.[OH-]
Barrier: 49 ± 1 kcal/mol

Reactant: BC(NCl)C(C)(C)OO
Product: CC1(C)O[OH+][BH2-]C1=N.Cl
Barrier: 52 ± 1 kcal/mol

* * *

Reactant: CCN(C)C(C)(C)CCl
Product: C=C.CNC(C)(C)CCl
Barrier: 67 ± 1 kcal/mol

Reactant: CCN(C)C(C)(C)CCl
Product: C=C(C)CCl.CCNC
Barrier: 68 ± 1 kcal/mol

Reactant: CCN(C)C(C)(C)CCl
Product: C.C/C=N/C(C)(C)CCl
Barrier: 82 ± 2 kcal/mol

Reactant: CCN(C)C(C)(C)CCl
Product: C=C(C)N(C)CC.CCl
Barrier: 85 ± 2 kcal/mol

* * *

Reactant: C=CC(C)CCCC(C)=O
Product: C=CC(C)CC/C=C(\C)O
Barrier: 70 ± 1 kcal/mol

Reactant: C=CC(C)CCCC(C)=O
Product: C=CC(C)CC/C=C(/C)O
Barrier: 72 ± 1 kcal/mol

Reactant: C=CC(C)CCCC(C)=O
Product: C.C=CC(C)CCC=C=O
Barrier: 93 ± 1 kcal/mol

Reactant: C=CC(C)CCCC(C)=O
Product: C=CC(C)=O.C=CC(C)C
Barrier: 98 ± 1 kcal/mol

* * *

Reactant: C[O+](CBr)[B-](F)(F)F
Product: C=[O+][B-](F)(F)F.CBr
Barrier: 63 ± 1 kcal/mol

Reactant: C[O+](CBr)[B-](F)(F)F
Product: COB(F)F.FCBr
Barrier: 66 ± 1 kcal/mol

* * *

Reactant: C[C@]1(Br)O[C@H]2C[C@H]2O1
Product: Br.C=C1O[C@H]2C[C@H]2O1
Barrier: 18 ± 1 kcal/mol

Reactant: C[C@]1(Br)O[C@H]2C[C@H]2O1
Product: CC(=O)O[C@@H]1C[C@@H]1Br
Barrier: 50 ± 1 kcal/mol

Reactant: C[C@]1(Br)O[C@H]2C[C@H]2O1
Product: BrC[C@H]1O[C@H]2C[C@H]2O1
Barrier: 58 ± 1 kcal/mol

Reactant: C[C@]1(Br)O[C@H]2C[C@H]2O1
Product: CC1=COC(C)(Br)O1
Barrier: 62 ± 1 kcal/mol

Reactant: C[C@]1(Br)O[C@H]2C[C@H]2O1
Product: C=C1COC(C)(Br)O1
Barrier: 63 ± 1 kcal/mol

Reactant: C[C@]1(Br)O[C@H]2C[C@H]2O1
Product: C=C(Br)O[C@@H]1C[C@@H]1O
Barrier: 67 ± 1 kcal/mol

Reactant: C[C@]1(Br)O[C@H]2C[C@H]2O1
Product: CC(O)(Br)OC1C=C1
Barrier: 80 ± 1 kcal/mol

* * *

Reactant: O=C(Cl)[C@@]1(Cl)C[C@H]2C[C@H]2C1
Product: Cl.O=C(Cl)C1=C[C@@H]2C[C@@H]2C1
Barrier: 56 ± 1 kcal/mol

Reactant: O=C(Cl)[C@@]1(Cl)C[C@H]2C[C@H]2C1
Product: Cl.O=C1[C@@H]2[C@@H]3C[C@@]1(Cl)C[C@@H]32
Barrier: 68 ± 1 kcal/mol

Reactant: O=C(Cl)[C@@]1(Cl)C[C@H]2C[C@H]2C1
Product: C[C@@H]1C=C[C@](Cl)(C(=O)Cl)C1
Barrier: 76 ± 1 kcal/mol